Computed reactions, easiest found (electronic energies, gas phase; relative to separate molecules; from a machine-learned potential)

reaction, barrier, reaction energy (kcal/mol)
C=C/C=C\Br.CS>>CSC/C=C\CBr  35.7 ± 0.5  -21.8 ± 0.5
C=C/C=C\Br.CS>>C/C=C\C(Br)SC  37.5 ± 0.5  -21.9 ± 0.5
C=C/C=C\Br.CS>>C=CCC(Br)SC  51.0 ± 0.5  -21.0 ± 0.5
C=C/C=C\Br.CS>>CSCC/C=C\Br  52.7 ± 0.5  -19.9 ± 0.5
C=C/C=C\Br.CS>>CC(/C=C\Br)CS  53.7 ± 2.1  -21.8 ± 0.5
C=C/C=C\Br.CS>>SCC/C=C\CBr  54.3 ± 2.1  -22.5 ± 0.5
C=C/C=C/C1CC1.CS>>C/C=C\C(SC)C1CC1  30.9 ± 0.6  -18.5 ± 0.6
C=C/C=C/C1CC1.CS>>CSC/C=C\CC1CC1  35.9 ± 0.6  -16.4 ± 0.6
C=C/C=C/C1CC1.CS>>CSCC/C=C/C1CC1  53.0 ± 0.7  -17.7 ± 0.6
C=C/C=C/C1CC1.CS>>C=CCC(CS)C1CC1  87.1 ± 0.7  -19.0 ± 0.6